Hydrogen transfer between molecules, calculated barrier and reaction energy (gas phase, electronic energies; relative to the pair in contact; products in contact; machine-learned potential)

barrier, reaction energy in kcal/mol
C=CC=C.[OH3+]>>O.[CH2+]/C=C\C  2.0 ± 0.2  -6.3 ± 0.2
C=C(C)/C=C/C.[F-]>>C=C[CH-]C(=C)C.F  3.7 ± 0.5  2.6 ± 0.5
C#C/C=C/C.C[S-]>>CS.[CH-]=C=CC=C  18.7 ± 0.5  13.8 ± 0.5
C=C/C=C\CC.C[O-]>>CO.[CH-]=C/C=C\CC  8.7 ± 0.3  8.3 ± 0.3
C=CC=C.CC#[O+]>>C=C=O.[CH2+]/C=C/C  19.0 ± 0.4  12.7 ± 0.3
C/C=C/C(F)F.[OH-]>>C/C=C/[C-](F)F.O  10.6 ± 0.5  8.9 ± 0.5